Computed activation energies (gas phase, no zero-point energy; ±0.5 kcal/mol)

COC#CC(C)F

| product | barrier (kcal/mol) |
|---|---|
| CC=C=C(F)OC | 52.5 |
| C=CC#COC.F | 58.2 |
| CC(=C=O)C(C)F | 63.7 |